Computed activation energies (gas phase, electronic energies; machine-learned potential, ±0.6 kcal/mol)

C/C=N/C(N)C#CS
→ CC#N.NC=C=CS: Ea = 41.3 kcal/mol
→ C/C=N/C(N)C=C=S: Ea = 47.6 kcal/mol
→ CC1N=C(N)C=C1S: Ea = 53.7 kcal/mol
→ C=CN1/C(=C/S)C1N: Ea = 55.8 kcal/mol
→ CC=N.N=CC#CS: Ea = 58.3 kcal/mol